Computed reactions and their energies (electronic energies, gas phase; reactants and products apart; machine-learned potential, ±0.03 eV)

reactant: CC1CS[C:1](=[C:2]=S)C(C[SH:3])=N1
product: C[C@@H]1CS[C@:1]2([CH:2]=S)C(=N1)C[S:3]2
bonds: broken S3-H4; formed C1-S3, C2-H4
reaction energy: 0.03 eV

reactant: CC1CS[C:1](=[C:2]=S)C(C[SH:3])=N1
product: C[C@@H]1CS[C@@H:1]2C(=N1)C[S:3][C:2]2=S
bonds: broken S3-H4; formed C1-H4, C2-S3
reaction energy: -0.99 eV

reactant: CC1CS[C:1](=[C:2]=S)C(C[SH:3])=N1
product: C[C@@H]1CS[C@H:1]2C(=N1)C[S:3][C:2]2=S
bonds: broken S3-H4; formed C1-H4, C2-S3
reaction energy: -0.98 eV

reactant: CC1CS[C:1](=C=[S:2])C(C[SH:3])=N1
product: C[C@@H]1CS[C@H:1]2[C][S:2][S:3]CC2=N1
bonds: broken S3-H4; formed C1-H4, S2-S3
reaction energy: 0.89 eV

reactant: C[CH:1]1CSC(=[C:2]=S)C(CS)=N1
product: C[C:1]1=NC(CS)=C([CH:2]=S)SC1
bonds: broken C1-H3; formed C2-H3
reaction energy: -0.45 eV

reactant: NC1=NCC2=C[O:1][CH:2]2C(Cl)=N1
product: NC1=NCC(C=[O:1])=[CH:2]C(Cl)=N1
bonds: broken O1-C2
reaction energy: -1.56 eV

reactant: NC1=[N:1]CC2=CO[CH:2]2C(Cl)=N1
product: NC1=NC(Cl)=[C:2]2OC=C2C[NH:1]1
bonds: broken C2-H3; formed N1-H3
reaction energy: 0.22 eV

reactant: NC1=N[CH2:1][C:2]2=COC2[C:3](Cl)=N1
product: N/C(N=[CH2:1])=N/[C@:3]1(Cl)[C@H]2OC=[C:2]21
bonds: broken C1-C2; formed C2-C3
reaction energy: 3.17 eV

reactant: C/[CH:1]=C/[S:2][NH:3][CH2:4]C
product: C[CH2:1]C=[S:2].C[CH:4]=[NH:3]
bonds: broken S2-N3, C4-H5; formed C1-H5
reaction energy: 0.31 eV

reactant: C/C=C/S[NH:1][CH2:2][CH3:3]
product: C/C=C/S[N:1]=[CH2:2].[CH4:3]
bonds: broken N1-H4, C2-C3; formed C3-H4
reaction energy: 0.71 eV

reactant: C1=C(C(=[O:3])[PH2:4])C1.CCN[C:1]#[C:2]F
product: CCN/[CH:1]=[C:2](\F)[O:3]C(C1=CC1)=[PH:4]
bonds: broken P4-H5; formed C1-H5, C2-O3
reaction energy: -2.13 eV